Isomers by computed energy, kJ/mol (gas phase, electronic energies; best shapes found)

isomer,energy
CCNC(=N)C(C)=C=O,0
CCNC(=N)C1CC1=O,95 ± 3
CCN/C(N)=C1\CC1=O,128 ± 3
CCNC(=N)C1=C(O)C1,171 ± 3
CC/N=C(/N)C1=C(O)C1,173 ± 3

isomer,energy
COC1=C(N=S)N=C(S)C1,0
COC1CC(=S)N=C1N=S,39 ± 9
C=[O+]C1CC(=S)N/C1=N/[S-],82 ± 9
C=[O+]C1CC(=S)N/C1=N\[S-],87 ± 9

isomer,energy
C/C=C(/O)B(C)N,0
C[C@@H](B=N)[C@H](C)O,59 ± 2
C=CC(C)(O)BN,61 ± 2
CCC(C)(O)B=N,76 ± 2
C[C@H]1B(N)[C@@]1(C)O,127 ± 2

isomer,energy
C[C@H]1CCC[C@@H](F)C1,0
C[C@H]1CC[C@](C)(F)C1,8 ± 2
C[C@@H]1CC(F)C[C@H]1C,20 ± 2
C[C@H]1[C@H](C)C[C@@]1(C)F,82 ± 2
C=C[C@H](C)C[C@@H](C)F,88 ± 2
C[C@@H](F)C1[C@@H](C)[C@@H]1C,110 ± 2

isomer,energy
S=C1OCC1/N=C\Cl,0
OCC(=C=S)/N=C\Cl,36 ± 2
SC1=C(/N=C\Cl)CO1,59 ± 2

isomer,energy
C[C@@H]1C[C@]2(C)OCO[C@]12O,0
C=CCC(C)OCOC=O,8 ± 2
C[C@]12CCCO[C@@H]1OCO2,9 ± 2
C=CC[C@]1(C)OCO[C@H]1O,14 ± 2
C=C/C=C(/C)C(O)OCO,47 ± 2
C=CCC(C)(C=O)OCO,51 ± 2
C=CCC(=C)C(O)OCO,70 ± 2